Computed reactions, easiest found (gas phase, no zero-point energy; relative to separate molecules; products apart, ions in contact)

Start: C/C(CCl)=N\[OH2+]

| product | reaction energy (kcal/mol) | barrier (kcal/mol) |
|---|---|---|
| CC#[N+]CCl.O | -48.3 ± 0.4 | 5.7 ± 0.4 |
| C/C(CCl)=[NH+]\O | -29.0 ± 0.4 | 33.5 ± 0.4 |
| C=C(C)N=[OH+].Cl | 12.9 ± 0.4 | 49.7 ± 0.5 |

Start: NC1=C(O)NN1.S=C1CSC1S

| product | reaction energy (kcal/mol) | barrier (kcal/mol) |
|---|---|---|
| N=C1NN[C@@]1(O)[C@]1(S)CS[C@H]1S | -40.6 ± 0.9 | 5.2 ± 0.9 |
| OC1=C(NC(=S)CSCS)NN1 | -35.4 ± 0.9 | 49.8 ± 0.9 |
| OC1=C(N[C@@]2([S-])CS[C@@H]2S)[NH2+]N1 | 9.9 ± 1.0 | 67.3 ± 0.9 |

Start: C[C@@H](F)C[C@](C)(O)CN

| product | reaction energy (kcal/mol) | barrier (kcal/mol) |
|---|---|---|
| C=CC.CC(=O)CN.F | 27.2 ± 0.6 | 54.6 ± 0.6 |
| C/C=C/C(C)(O)CN.F | 15.4 ± 0.7 | 59.7 ± 0.6 |
| C=C(CN)CC(C)F.O | 17.0 ± 0.6 | 68.9 ± 0.6 |
| C/C(=C\C(C)F)CN.O | 16.8 ± 0.6 | 72.5 ± 0.6 |
| C/C(=C\N)CC(C)F.O | 10.8 ± 0.6 | 72.7 ± 0.6 |
| CC(=O)CC(C)F.CN | 12.8 ± 0.6 | 95.8 ± 0.6 |

Start: C=C(O)NCN.C=C=C=NSN

| product | reaction energy (kcal/mol) | barrier (kcal/mol) |
|---|---|---|
| C=C([C]NSN)CC(=O)NCN | -31.3 ± 0.9 | 16.6 ± 0.8 |
| C=C/C(CC(=O)NCN)=N\SN | -70.2 ± 0.8 | 20.2 ± 0.8 |